Lowest calculated barriers found (electronic energies, gas phase; products apart; closed-shell steps only; machine-learned potential)

O=C(O)CC1CCC=C1CO
  O=C1C[C@@H]2CCC[C@]2(CO)O1   barrier 51.2 ± 0.4 kcal/mol, reaction energy -11.0 ± 0.5 kcal/mol
  C=C(O)OC1CCC=C1CO   barrier 57.0 ± 0.4 kcal/mol, reaction energy +35.8 ± 0.4 kcal/mol
  C=C(O)O.OCC1=CCC=C1   barrier 66.2 ± 0.4 kcal/mol, reaction energy +46.6 ± 0.4 kcal/mol
  O=C1C[C@@H]2CC[C@H](O1)[C@H]2CO   barrier 68.5 ± 0.4 kcal/mol, reaction energy -1.9 ± 0.5 kcal/mol
  O.O=C=CC1CCC=C1CO   barrier 75.5 ± 0.4 kcal/mol, reaction energy +39.2 ± 0.4 kcal/mol
  CC1CCC=C1CO.O=C=O   barrier 78.8 ± 0.4 kcal/mol, reaction energy -3.8 ± 0.4 kcal/mol
  CC1CCC=C1COC(=O)O   barrier 92.1 ± 0.5 kcal/mol, reaction energy -4.0 ± 0.5 kcal/mol


C#CCC1=CCCC1C(=O)OC
  C#CCC1=CCC=C1.COC=O   barrier 63.9 ± 0.5 kcal/mol, reaction energy +25.5 ± 0.5 kcal/mol
  C#C[C@@H]1[C@@H]2CC[C@@H](C(=O)OC)[C@H]12   barrier 66.5 ± 0.5 kcal/mol, reaction energy +7.7 ± 0.5 kcal/mol
  COC(=O)[C@@H]1CC[C@H]2C=CC=C12   barrier 69.7 ± 0.5 kcal/mol, reaction energy -26.7 ± 0.5 kcal/mol
  C#C[C@@H]1[C@@H]2CC[C@H](C(=O)OC)[C@H]12   barrier 72.0 ± 2.1 kcal/mol, reaction energy +7.6 ± 0.5 kcal/mol
  CO[C@@H]1OC=C=CC2=CCC[C@@H]21   barrier 83.6 ± 0.5 kcal/mol, reaction energy +29.9 ± 0.5 kcal/mol


C[Si](C)(C)C1=CCCC1C1CC1
  C=C(C)C1CCC=C1[Si](C)(C)C   barrier 74.0 ± 2.2 kcal/mol, reaction energy -8.9 ± 0.8 kcal/mol
  CC/C=C1\CCC=C1[Si](C)(C)C   barrier 75.5 ± 2.2 kcal/mol, reaction energy -12.1 ± 0.8 kcal/mol
  C/C=C\C(=C\C1CC1)[Si](C)(C)C   barrier 87.7 ± 0.9 kcal/mol, reaction energy +17.2 ± 0.8 kcal/mol
  C=C/C(=C(\C)C1CC1)[Si](C)(C)C   barrier 90.0 ± 0.8 kcal/mol, reaction energy +18.9 ± 0.8 kcal/mol


OCCC1C=CCC1
  C1C[C@@H]2CCO[C@@H]2C1   barrier 56.6 ± 0.3 kcal/mol, reaction energy -12.4 ± 0.3 kcal/mol
  C1C[C@@H]2CC[C@@H](C2)O1   barrier 67.9 ± 0.3 kcal/mol, reaction energy -10.6 ± 0.3 kcal/mol
  C=CC1C=CCC1.O   barrier 72.1 ± 0.3 kcal/mol, reaction energy +11.5 ± 0.3 kcal/mol
  C1=CCC=C1.CCO   barrier 78.4 ± 0.3 kcal/mol, reaction energy +18.3 ± 0.3 kcal/mol
  C=C/C=C(\C)CCO   barrier 86.2 ± 0.3 kcal/mol, reaction energy +12.2 ± 0.3 kcal/mol